Easiest reactions found, calculated (electronic energies, gas phase; relative to separate molecules; products apart, ions in contact; closed-shell steps only)

product, reaction energy, barrier (eV)

CC1=C(C=N)NO1.N/C=C/[S+]1[BH2-]C1
CC1=C(C(N)C(C=N)[S+]2[BH2-]C2)NO1	-0.71 ± 0.04	1.17 ± 0.04  (addition)
CC1=C(C=N)NO1.N=CC[S+]1[BH2-]C1	0.02 ± 0.04	1.62 ± 0.04  (hydrogen shift, carried by another molecule)
CC1O[NH+]([BH-]2C[S+]2/C=C/N)/C1=C/[NH-]	0.02 ± 0.04	2.52 ± 0.04  (addition)
NC1=C(N)CC1.[C]1C=NC=C=N1
N=C1CCC1(N)[n+]1[c-]cncc1	-2.77 ± 0.04	-0.23 ± 0.04  (addition)
[NH-]C1=C(N)CC1.c1cncc[n+]#1	-1.42 ± 0.09	0.35 ± 0.10  (hydrogen transfer between molecules)
CC(C)C(C)(C)SCl
C=C(C)C(C)C.SCl	1.17 ± 0.02	2.65 ± 0.02
CC(C)=C(C)C.SCl	1.15 ± 0.02	2.68 ± 0.02
CC(C)SC(C)(C)Cl	-0.13 ± 0.02	2.68 ± 0.02
CC(C)=S.CC(C)Cl	0.57 ± 0.03	3.50 ± 0.03
NCCC(=O)C(=O)CN
NCC1(O)NCCC1=O	-0.32 ± 0.03	1.61 ± 0.03
C=C(O)C(=O)CN.C=N	1.26 ± 0.03	1.87 ± 0.03
NC/C=C(\O)C(=O)CN	0.10 ± 0.03	2.05 ± 0.03
NCC/C(O)=C(\[O-])C=[NH2+]	1.23 ± 0.03	2.23 ± 0.03  ([1,4] hydrogen shift)
N/C=C(/O)C(=O)CCN	-0.01 ± 0.03	3.29 ± 0.03  ([1,3] hydrogen shift)
CCN.O=C1CNC1=O	0.77 ± 0.03	3.86 ± 0.03
C=N.CC(=O)C(=O)CN	0.96 ± 0.03	4.36 ± 0.03
C=CC(N)C#CCC
CC=C=C1[C@@H](C)[C@@H]1N	0.60 ± 0.02	2.39 ± 0.02
CCC1=CC(N)=CC1	-1.71 ± 0.02	2.82 ± 0.02
C#CCC.C=CC=N	0.76 ± 0.02	3.19 ± 0.02
CCON(N)C(C)C
CC(C)N=N.CCO	-0.61 ± 0.02	1.53 ± 0.03  (loss of ethanol)
CC(C)=NN.CCO	-0.90 ± 0.02	1.95 ± 0.02  (loss of ethanol)
CC1=C[C@@H](C)[C@@](N)(P)N1C
CC1=CC(C)C(=P)N1C.N	0.06 ± 0.03	1.89 ± 0.03  (loss of ammonia)
CN/C(C)=C\C(C)C(=N)P	0.39 ± 0.03	2.54 ± 0.03
N/C=C/Cl.NC1=NCC1Cl
N=C[C@@H](Cl)[C@]1(N)NC[C@H]1Cl	-0.69 ± 0.03	1.18 ± 0.03  (addition)
N[C@@H](CCl)[C@@]1(N)N=C[C@H]1Cl	-0.63 ± 0.03	1.85 ± 0.03  (addition)